Lowest calculated barriers found (electronic energies, gas phase; reactants and products apart; closed-shell steps only; from a machine-learned potential)

Start: C=N/C=C(/S)C(C)(C)C

| product | barrier (eV) | reaction energy (eV) |
|---|---|---|
| C=NCC(=S)C(C)(C)C | 2.23 ± 0.03 | 0.01 ± 0.03 |
| C/N=C/C(=S)C(C)(C)C | 2.47 ± 0.03 | -0.24 ± 0.03 |
| C=N[C@H]1CC(C)(C)[C@H]1S | 3.49 ± 0.09 | 0.07 ± 0.03 |


Start: OC1NOO1

| product | barrier (eV) | reaction energy (eV) |
|---|---|---|
| N=O.O=CO | 0.54 ± 0.09 | -2.30 ± 0.02 |
| O=CNOO | 1.49 ± 0.02 | -0.96 ± 0.02 |


Start: C#CC#CPC.CC1(F)C=C1S

| product | barrier (eV) | reaction energy (eV) |
|---|---|---|
| C#CC(=C=PC)[C@]1(S)C[C@@]1(C)F | 0.83 ± 0.04 | -1.71 ± 0.04 |
| C=C(C#CPC)[C@H]1C(=S)[C@]1(C)F | 1.10 ± 0.04 | -1.84 ± 0.04 |
| C#C/C(=C\PC)[C@H]1C(=S)[C@]1(C)F | 1.12 ± 0.04 | -1.63 ± 0.04 |


Start: O=C=C1CN(C=O)CN1

| product | barrier (eV) | reaction energy (eV) |
|---|---|---|
| C=NC(=C=O)CNC=O | 2.86 ± 0.03 | 0.06 ± 0.03 |
| C=NCC(=C=O)NC=O | 2.88 ± 0.03 | 0.30 ± 0.03 |
| C=NC(=C=O)C/N=C/O | 3.03 ± 0.03 | 0.60 ± 0.03 |
| C=C(C=O)NCN=C=O | 3.07 ± 0.03 | -0.74 ± 0.03 |
| O=C1C2=NCN(C2)C1O | 3.07 ± 0.03 | 2.48 ± 0.03 |


Start: C=C(Cl)C1C=N1.CC(=O)C1=NN1

| product | barrier (eV) | reaction energy (eV) |
|---|---|---|
| CC(=O)C1(C[C@H](Cl)[C@H]2C=N2)N=N1 | 0.67 ± 0.04 | -2.22 ± 0.04 |
| C=C(O[C@](C)(Cl)[C@@H]1C=N1)C1=NN1 | 1.48 ± 0.04 | -0.50 ± 0.04 |
| CC(O)(C/C(Cl)=C1C=N\1)C1=NN1 | 1.51 ± 0.04 | -0.36 ± 0.04 |


Start: C[C@H]1CO[C@H](O)C1

| product | barrier (eV) | reaction energy (eV) |
|---|---|---|
| CC(CO)CC=O | 1.85 ± 0.01 | 0.29 ± 0.01 |
| CC1C=COC1.O | 2.87 ± 0.01 | 0.82 ± 0.01 |
| CC(C)COC=O | 3.63 ± 0.01 | -0.25 ± 0.01 |
| CC1COC(=O)C1.[H][H] | 3.64 ± 0.01 | 0.44 ± 0.01 |
| CC(/C=C\O)CO | 3.68 ± 0.01 | 0.56 ± 0.01 |
| C=C(C)CC(O)O | 3.79 ± 0.01 | 0.27 ± 0.01 |


Start: C=C=C=NCS.C=C=N/C=C/S

| product | barrier (eV) | reaction energy (eV) |
|---|---|---|
| C=C=NC(C=S)C(C)=C=NCS | 0.74 ± 0.04 | -1.63 ± 0.04 |


Start: OCC/C(CO)=C(\Cl)NCF

| product | barrier (eV) | reaction energy (eV) |
|---|---|---|
| Cl.OCCC(=C=NCF)CO | 2.01 ± 0.03 | 1.25 ± 0.03 |
| C=N/C(Cl)=C(\CO)CCO.F | 2.31 ± 0.03 | 0.70 ± 0.03 |